Isomers by computed energy, kcal/mol (gas phase, electronic energies; best shapes found; machine-learned potential)

isomer,energy
CCCO[SiH2]CC,0.0
CCOCC(C)[SiH3],39.6 ± 0.5
CCCOC(C)[SiH3],43.2 ± 0.5

---

isomer,energy
CSC(=O)NC(C)C,0.0
COC(=S)NC(C)C,13.0 ± 0.6
COC(=N)SC(C)C,22.9 ± 0.6
CO/C(S)=N\C(C)C,32.1 ± 0.6

---

isomer,energy
NCC#CBr,0.0
Br/C=C1\CN1,1.8 ± 0.4
N/C=C\[C]Br,13.7 ± 0.3
BrC1=[C-]C[NH2+]1,50.1 ± 0.3

---

isomer,energy
C=CC(=O)C(C)=O,0.0
C=C(C=O)C(C)=O,0.3 ± 0.3
CC(=O)[C@]12C[C@H]1O2,51.9 ± 0.3
CC(=O)C1C[C]O1,62.8 ± 0.3

---

isomer,energy
NC(=O)ONC=O,0.0
NC(=O)O/N=C/O,6.6 ± 0.5
N=C(O)ONC=O,20.3 ± 0.5

---

isomer,energy
CN/C(O)=C(/N)SC,0.0
C[NH2+]/C([O-])=C(/N)SC,18.9 ± 0.6
CN/C(O)=C(/[NH-])[SH+]C,70.0 ± 0.6

---

isomer,energy
N=C(C=O)CCl,0.0
ClCC1=CON1,60.8 ± 0.5
ClCC1[C]ON1,96.7 ± 0.5

---

isomer,energy
CC(=O)C=C(C)C,0.0
CC(C)(C)C=C=O,7.6 ± 0.3
CC(C)CC=C=O,9.5 ± 0.3
CC1(C)CC1C=O,12.1 ± 0.3
CC(C)(C)C#CO,38.0 ± 0.3

---

isomer,energy
CC[C@H]1C=C(C)O[C@@H]1F,0.0
CC/C(=C/C(C)=O)CF,6.8 ± 0.6
C=C=C[C@H](CC)[C@H](O)F,26.9 ± 0.6

---

isomer,energy
C[C@](N)([SiH3])[C@](N)(O)/C=N/SN,0.0
CC(N)([SiH3])C(=N)CN(O)SN,39.4 ± 0.8
CC(N)([SiH3])/C(N)=C\N(O)SN,41.8 ± 0.8